Addition, calculated barrier (electronic energies, gas phase; relative to separate molecules; closed-shell steps only; ±0.8 kcal/mol)

barrier in kcal/mol
OP1CCC1=S.PCC(P)=S | OP1CCC1(S)SC(=P)CP | 13
FC1CC(Cl)=N1.NB/C(N)=C/S | N[BH-](C(=[NH2+])CS)N1C(Cl)=CC1F | 36
N#COc1ncon1.N=CC1=C(N)C1 | N=CC1=CC1(N)/N=C/Oc1ncon1 | 37
CC(O)/C=C\P.CC1=C[SiH]1N | CC1=C[Si@H]1N[C@@H](CP)[C@@H](C)O | 50
C=CC(C)(S)Cl.CC(C)=CC=O | CC(C)=CC(=O)[C@H](C)[C@](C)(S)Cl | 58
C=C(C)O[SiH3].CN1CNPC1 | CC(CN1CN(C)CP1)O[SiH3] | 60